Calculated reactions (gas phase, no zero-point energy; products apart; machine-learned potential)

C=[C:1]=N[CH:2]1C(=[O:4])[CH2:3]1 → C=[c:1]1n[cH:2]c(=[CH2:3])[o:4]1 ([3,3] sigmatropic shift): broken C2-C3; formed C1-O4; ΔE = -47.0 ± 0.5 kcal/mol, barrier 18.3 ± 0.5 kcal/mol

C=C=N[CH:1]1[CH2:2][C:3]1=O → C=C=N[CH:1]=[CH2:2].[O+]#[C-:3] (retro-[2+1] cycloaddition): broken C1-C3, C2-C3; ΔE = -22.7 ± 0.5 kcal/mol, barrier 35.3 ± 0.5 kcal/mol

O=[C:5]1[CH:3]([N:2]=C=[CH2:1])[CH2:4]1 → O=[C:5]=[CH:3][CH2:4][CH2:1]C#[N:2] (rearrangement): broken N2-C3, C4-C5; formed C1-C4; ΔE = -52.8 ± 0.5 kcal/mol, barrier 36.8 ± 0.5 kcal/mol

C(=[CH2:1])=[N:2][CH:3]1CC1=[O:4] → C([CH2:1][O:4]C1=[CH:3]C1)#[N:2] ([3,3] sigmatropic shift): broken N2-C3; formed C1-O4; ΔE = 4.7 ± 0.5 kcal/mol, barrier 44.5 ± 0.5 kcal/mol

C=C=N[CH:1]1C[C:2]1=O → C=C=N[C:1]C[CH:2]=O (rearrangement): broken C1-C2, C1-H3; formed C2-H3; ΔE = 15.4 ± 0.6 kcal/mol, barrier 65.5 ± 0.6 kcal/mol

CCC(C)[C:1]#C[O:2][CH2:3][SiH2:4]C → CCC(C)[CH:1]=C=[O:2].C[SiH:4]=[CH2:3] (fragmentation): broken O2-C3, Si4-H5; formed C1-H5; ΔE = -0.3 ± 0.7 kcal/mol, barrier 40.1 ± 0.7 kcal/mol

CCC(C)[C:1]#COC[SiH2:2]C → CC[C@@H](C)[C@H:1]1[C]OC[Si@H:2]1C (rearrangement): broken Si2-H3; formed C1-Si2, C1-H3; ΔE = -2.7 ± 0.7 kcal/mol, barrier 41.2 ± 0.7 kcal/mol

CCC(C)[C:1]#C[O:2][CH2:3][SiH2]C → CCC(C)[C:1](=C=[O:2])[CH2:3][SiH2]C ([1,3] shift of a group): broken O2-C3; formed C1-C3; ΔE = -40.9 ± 0.7 kcal/mol, barrier 47.8 ± 2.1 kcal/mol

C[SiH2]CO[C:4]#C[CH:3](C)[CH2:2][CH3:1] → C[SiH2]CO[CH:4]=C=[CH:3]C.[CH2:1]=[CH2:2] (loss of ethylene): broken C1-H5, C2-C3; formed C4-H5; ΔE = 19.1 ± 0.7 kcal/mol, barrier 58.1 ± 0.8 kcal/mol

CCC(C)C#C[O:1][CH2:2][SiH2:3]C → CCC(C)C#C[O:1][SiH:3](C)[CH3:2] (rearrangement): broken O1-C2, Si3-H4; formed O1-Si3, C2-H4; ΔE = -50.5 ± 0.7 kcal/mol, barrier 58.4 ± 0.7 kcal/mol

CCC(C)[C:1]#[C:2]OC[SiH2:3][CH3:4] → CCC(C)[C:1]1=[C:2]([CH3:4])OC[SiH2:3]1 (rearrangement): broken Si3-C4; formed C1-Si3, C2-C4; ΔE = -43.7 ± 0.7 kcal/mol, barrier 83.1 ± 0.7 kcal/mol